Computed reactions, easiest found (gas phase, no zero-point energy; reactants and products apart; closed-shell steps only; machine-learned potential)

Reactant: CC(CC=O)OBS
Product: CC1CCOB(S)O1
Barrier: 29.6 ± 0.6 kcal/mol
Reaction energy: -44.7 ± 0.6 kcal/mol

Reactant: CC(CC=O)OBS
Product: CC1CC(=O)B(S)O1.[H][H]
Barrier: 58.2 ± 0.6 kcal/mol
Reaction energy: 12.3 ± 0.6 kcal/mol

Reactant: CC(CC=O)OBS
Product: C/C=C/C=O.OBS
Barrier: 61.9 ± 0.6 kcal/mol
Reaction energy: 12.2 ± 0.6 kcal/mol

Reactant: CC(CC=O)OBS
Product: C=CO.C=COBS
Barrier: 62.6 ± 0.6 kcal/mol
Reaction energy: 34.8 ± 0.6 kcal/mol

Reactant: CC(CC=O)OBS
Product: C=CCC=O.OBS
Barrier: 66.7 ± 0.6 kcal/mol
Reaction energy: 18.7 ± 0.6 kcal/mol

Reactant: CC(CC=O)OBS
Product: CC(/C=C/O)OBS
Barrier: 69.6 ± 0.6 kcal/mol
Reaction energy: 8.6 ± 0.6 kcal/mol

Reactant: CC(CC=O)OBS
Product: C[C@@H]1C[C@H](O)B(S)O1
Barrier: 71.0 ± 0.6 kcal/mol
Reaction energy: -12.3 ± 0.6 kcal/mol

Reactant: CC(CC=O)OBS
Product: C=C(C)OBS.C=O
Barrier: 73.2 ± 0.6 kcal/mol
Reaction energy: 29.6 ± 0.6 kcal/mol

Reactant: CC(CC=O)OBS
Product: CC(C)OBSC=O
Barrier: 74.2 ± 0.6 kcal/mol
Reaction energy: -2.6 ± 0.6 kcal/mol


Reactant: CC1(C#N)SCOCS1
Product: CC(=C=N)SCOC=S
Barrier: 62.6 ± 0.6 kcal/mol
Reaction energy: 28.9 ± 0.6 kcal/mol

Reactant: CC1(C#N)SCOCS1
Product: CC12N=C1SCOCS2
Barrier: 68.7 ± 2.1 kcal/mol
Reaction energy: 34.5 ± 0.6 kcal/mol

Reactant: CC1(C#N)SCOCS1
Product: C[C@@]12[C]N[C@@H](OCS1)S2
Barrier: 76.4 ± 0.6 kcal/mol
Reaction energy: 34.3 ± 0.6 kcal/mol

Reactant: CC1(C#N)SCOCS1
Product: [C-]#[N+]COCSC(C)=S
Barrier: 94.0 ± 0.6 kcal/mol
Reaction energy: 28.8 ± 0.6 kcal/mol

Reactant: CC1(C#N)SCOCS1
Product: N#CC1CSCOCS1
Barrier: 97.0 ± 2.1 kcal/mol
Reaction energy: 1.4 ± 0.6 kcal/mol


Reactant: C[C@@H]1CO[C@@](C)(S)S1
Product: CC(=S)OCC(C)S
Barrier: 38.5 ± 0.6 kcal/mol
Reaction energy: 3.7 ± 0.6 kcal/mol

Reactant: C[C@@H]1CO[C@@](C)(S)S1
Product: CC(=S)SC(C)CO
Barrier: 39.5 ± 0.6 kcal/mol
Reaction energy: 3.1 ± 0.6 kcal/mol

Reactant: C[C@@H]1CO[C@@](C)(S)S1
Product: C=C(S)OCC(C)S
Barrier: 58.1 ± 0.6 kcal/mol
Reaction energy: 20.8 ± 0.6 kcal/mol

Reactant: C[C@@H]1CO[C@@](C)(S)S1
Product: C=C(S)SC(C)CO
Barrier: 71.0 ± 0.6 kcal/mol
Reaction energy: 15.8 ± 0.6 kcal/mol

Reactant: C[C@@H]1CO[C@@](C)(S)S1
Product: C=C(C)SC(C)(O)S
Barrier: 79.2 ± 0.6 kcal/mol
Reaction energy: 11.6 ± 0.6 kcal/mol

Reactant: C[C@@H]1CO[C@@](C)(S)S1
Product: C.CC1COC(=S)S1
Barrier: 85.7 ± 2.1 kcal/mol
Reaction energy: 6.0 ± 0.6 kcal/mol


Reactant: CC[C@@](C)(OC)[C@H](F)S
Product: CCC(C)(C=S)OC.F
Barrier: 50.8 ± 0.6 kcal/mol
Reaction energy: 12.2 ± 0.6 kcal/mol

Reactant: CC[C@@](C)(OC)[C@H](F)S
Product: C=C(CC)C(F)S.CO
Barrier: 67.9 ± 0.6 kcal/mol
Reaction energy: 18.9 ± 0.6 kcal/mol

Reactant: CC[C@@](C)(OC)[C@H](F)S
Product: CC/C(C)=C(/F)S.CO
Barrier: 69.6 ± 0.6 kcal/mol
Reaction energy: 16.6 ± 0.6 kcal/mol

Reactant: CC[C@@](C)(OC)[C@H](F)S
Product: CCC(C)OC.FC=S
Barrier: 77.0 ± 0.7 kcal/mol
Reaction energy: 21.1 ± 0.6 kcal/mol

Reactant: CC[C@@](C)(OC)[C@H](F)S
Product: CC[C@](S)(OC)[C@H](C)F
Barrier: 88.5 ± 0.6 kcal/mol
Reaction energy: 0.4 ± 0.6 kcal/mol


Reactant: CCON(CS)CNOC
Product: CCO[NH+](C[S-])CNOC
Barrier: 32.1 ± 0.7 kcal/mol
Reaction energy: 18.2 ± 0.7 kcal/mol

Reactant: CCON(CS)CNOC
Product: CCOCN(S)CNOC
Barrier: 59.1 ± 0.9 kcal/mol
Reaction energy: -22.8 ± 0.7 kcal/mol

Reactant: CCON(CS)CNOC
Product: CCO.CONC/N=C/S
Barrier: 60.7 ± 0.7 kcal/mol
Reaction energy: -20.8 ± 0.7 kcal/mol

Reactant: CCON(CS)CNOC
Product: CCON(C=N)CS.CO
Barrier: 61.9 ± 0.7 kcal/mol
Reaction energy: -28.3 ± 0.7 kcal/mol

Reactant: CCON(CS)CNOC
Product: C=C.CONCN(O)CS
Barrier: 68.1 ± 0.7 kcal/mol
Reaction energy: 19.1 ± 0.7 kcal/mol


Reactant: C=CC(C)OCCF
Product: C/C=C/C.O=CCF
Barrier: 45.5 ± 0.6 kcal/mol
Reaction energy: 6.6 ± 0.6 kcal/mol

Reactant: C=CC(C)OCCF
Product: C/C=C\C.O=CCF
Barrier: 48.2 ± 0.6 kcal/mol
Reaction energy: 7.7 ± 0.6 kcal/mol

Reactant: C=CC(C)OCCF
Product: C=COC(C)C=C.F
Barrier: 65.4 ± 0.6 kcal/mol
Reaction energy: 8.7 ± 0.6 kcal/mol

Reactant: C=CC(C)OCCF
Product: C=CC=C.OCCF
Barrier: 66.9 ± 0.6 kcal/mol
Reaction energy: 13.5 ± 0.6 kcal/mol

Reactant: C=CC(C)OCCF
Product: C=CC(C)O.C=CF
Barrier: 75.0 ± 0.6 kcal/mol
Reaction energy: 15.0 ± 0.6 kcal/mol

Reactant: C=CC(C)OCCF
Product: C/C=C\COCCF
Barrier: 77.4 ± 2.1 kcal/mol
Reaction energy: 3.2 ± 0.6 kcal/mol

Reactant: C=CC(C)OCCF
Product: C=C=CC.OCCF
Barrier: 80.7 ± 0.6 kcal/mol
Reaction energy: 26.3 ± 0.6 kcal/mol

Reactant: C=CC(C)OCCF
Product: C[C@@H]1C[C@@H]1OCCF
Barrier: 80.8 ± 0.6 kcal/mol
Reaction energy: 7.9 ± 0.6 kcal/mol

Reactant: C=CC(C)OCCF
Product: C[C@@H]1[C@H](F)CO[C@H]1C
Barrier: 88.7 ± 0.6 kcal/mol
Reaction energy: -23.1 ± 0.6 kcal/mol

Reactant: C=CC(C)OCCF
Product: C/C=C/CCF.C=O
Barrier: 91.9 ± 0.6 kcal/mol
Reaction energy: 10.4 ± 0.6 kcal/mol


Reactant: CCC=C(F)F.NCS
Product: CCCC(F)(F)SCN
Barrier: 47.6 ± 0.6 kcal/mol
Reaction energy: -29.8 ± 0.6 kcal/mol

Reactant: CCC=C(F)F.NCS
Product: CCC(CN)C(F)(F)S
Barrier: 59.3 ± 0.6 kcal/mol
Reaction energy: -25.9 ± 0.6 kcal/mol


Reactant: N=C1CC1C=O.S=C1SC=C1Cl
Product: N=C1C[C@@H]1[C@H]1OSC2=C(Cl)[C@H]1S2
Barrier: 39.2 ± 0.9 kcal/mol
Reaction energy: 29.1 ± 1.0 kcal/mol


Reactant: CCCC1(C=O)CN1
Product: C=[NH+]/C(=C/[O-])CCC
Barrier: 36.5 ± 0.6 kcal/mol
Reaction energy: 7.8 ± 0.6 kcal/mol

Reactant: CCCC1(C=O)CN1
Product: CCCC(C=N)C=O
Barrier: 58.0 ± 2.1 kcal/mol
Reaction energy: -10.8 ± 0.6 kcal/mol

Reactant: CCCC1(C=O)CN1
Product: CCC[C@@]12CN1[C@@H]2O
Barrier: 58.5 ± 0.6 kcal/mol
Reaction energy: 22.8 ± 0.6 kcal/mol

Reactant: CCCC1(C=O)CN1
Product: CCC/C(C=O)=N/C
Barrier: 68.8 ± 0.6 kcal/mol
Reaction energy: -4.4 ± 0.6 kcal/mol

Reactant: CCCC1(C=O)CN1
Product: CCC.O=CC1=NC1
Barrier: 104.6 ± 0.6 kcal/mol
Reaction energy: 37.0 ± 0.6 kcal/mol


Reactant: C=C1C/C1=C1\NS1
Product: C=C1CC12SC2=N
Barrier: 20.3 ± 2.1 kcal/mol
Reaction energy: -25.0 ± 0.5 kcal/mol

Reactant: C=C1C/C1=C1\NS1
Product: C=C1C/C1=C1\[N-][SH+]1
Barrier: 50.8 ± 0.6 kcal/mol
Reaction energy: 23.9 ± 0.5 kcal/mol

Reactant: C=C1C/C1=C1\NS1
Product: CC1=C(C2=NS2)C1
Barrier: 55.9 ± 0.5 kcal/mol
Reaction energy: -6.6 ± 0.5 kcal/mol


Reactant: CN=C=C=CP.[NH2+]=C1[BH-]=CCC1
Product: C=[N+]=C(/C=C\P)[BH-]1CCCC1=N
Barrier: 15.3 ± 0.8 kcal/mol
Reaction energy: -30.6 ± 0.9 kcal/mol


Reactant: BNSC(=N)C(=C)O
Product: [BH2-]=NSC(=[NH2+])C(=C)O
Barrier: 20.4 ± 0.6 kcal/mol
Reaction energy: 16.8 ± 0.6 kcal/mol

Reactant: BNSC(=N)C(=C)O
Product: CC1(O)BNSC1=N
Barrier: 32.1 ± 0.6 kcal/mol
Reaction energy: -18.7 ± 0.6 kcal/mol

Reactant: BNSC(=N)C(=C)O
Product: BNSC(=N)C(C)=O
Barrier: 60.8 ± 0.6 kcal/mol
Reaction energy: -8.6 ± 0.6 kcal/mol

Reactant: BNSC(=N)C(=C)O
Product: BN1SC(=N)C1(C)O
Barrier: 64.3 ± 0.6 kcal/mol
Reaction energy: -0.2 ± 0.6 kcal/mol